Calculated relative energies of isomers, kcal/mol (gas phase, no zero-point energy; best shapes found; from a machine-learned potential, ±0.4 kcal/mol)

isomer,energy
CC1=CC(C)CC1=C=O,0.0
C[C@@H]1C(=C=O)C[C@H]2C[C@H]21,11.1
C=C[C@@H]1C[C@@H]1CC#CO,60.3